Calculated reactions, lowest barriers found (electronic energies, gas phase; reactants and products apart; closed-shell steps only; machine-learned potential)

FC(=S)C1CCO1
→ C=CC(F)=S.C=O: barrier 208 ± 9 kJ/mol, ΔE 27 ± 2 kJ/mol
→ F/C(S)=C1/CCO1: barrier 258 ± 2 kJ/mol, ΔE 26 ± 2 kJ/mol
→ F.S=C=C1CCO1: barrier 279 ± 2 kJ/mol, ΔE 107 ± 2 kJ/mol
→ C=C.O=CC(F)=S: barrier 282 ± 2 kJ/mol, ΔE 43 ± 2 kJ/mol
→ FC1CCOC1=S: barrier 301 ± 2 kJ/mol, ΔE -110 ± 2 kJ/mol
→ OC/C=C/C(F)=S: barrier 376 ± 2 kJ/mol, ΔE -59 ± 2 kJ/mol


C/C=N/C(=O)Br.N[Si@@H]1[C@H]2C[C@H]21
→ C[C@H](/N=C(\O)Br)N[Si@@H]1[C@H]2C[C@H]21: barrier 45 ± 3 kJ/mol, ΔE -12 ± 3 kJ/mol
→ C/C=N/[C@]1(Br)O[Si@@H](N)[C@@H]2C[C@@H]21: barrier 57 ± 3 kJ/mol, ΔE -313 ± 3 kJ/mol
→ C[C@H](/N=C(\O)Br)[C@]12C[C@H]1[Si@@H]2N: barrier 106 ± 3 kJ/mol, ΔE -43 ± 3 kJ/mol


CB1C=CN=CC(SS)=N1
→ CB1C=CN=CC(=S=S)N1: barrier 4 ± 3 kJ/mol, ΔE -72 ± 3 kJ/mol
→ CB1C2C=NC=C(SS)N12: barrier 122 ± 3 kJ/mol, ΔE 90 ± 3 kJ/mol
→ CB1C=C[NH+]=CC(S[S-])=N1: barrier 165 ± 3 kJ/mol, ΔE 58 ± 9 kJ/mol


CC(=N)C1CS1.FCC1=CCO1
→ C=C(N[C@]1(CF)CCO1)[C@@H]1CS1: barrier 154 ± 4 kJ/mol, ΔE -107 ± 4 kJ/mol


CCCC(C)=N.NC1N=N1
→ C=C(CCC)NN1NC1N: barrier 180 ± 3 kJ/mol, ΔE 47 ± 3 kJ/mol
→ CCCC(C)(N)N1N=C1N: barrier 204 ± 3 kJ/mol, ΔE -44 ± 3 kJ/mol


C/N=C(\OC)C(C)O
→ CN[C@]1(OC)O[C@@H]1C: barrier 150 ± 2 kJ/mol, ΔE 77 ± 2 kJ/mol
→ C.C=NC(=O)C(C)O: barrier 291 ± 2 kJ/mol, ΔE 1 ± 2 kJ/mol
→ C=C/C(=N/C)OC.O: barrier 305 ± 2 kJ/mol, ΔE 71 ± 2 kJ/mol
→ C/N=C/C(C)O.C=O: barrier 320 ± 2 kJ/mol, ΔE 75 ± 2 kJ/mol


C=CC#CN=N.NC(=O)C(=O)O
→ C=CC1=C=NNC(N)(C(=O)O)O1: barrier 173 ± 4 kJ/mol, ΔE 48 ± 4 kJ/mol
→ N=NC1=C=CCC(N)(C(=O)O)O1: barrier 186 ± 4 kJ/mol, ΔE 44 ± 4 kJ/mol
→ N=NC1=C=CCOC1(N)C(=O)O: barrier 190 ± 4 kJ/mol, ΔE 72 ± 4 kJ/mol
→ N=NC#CCCOC(=N)C(=O)O: barrier 202 ± 4 kJ/mol, ΔE 26 ± 4 kJ/mol
→ CC(C#CN=N)OC(=N)C(=O)O: barrier 220 ± 4 kJ/mol, ΔE 13 ± 4 kJ/mol


CC/C=C\N=N.NCN(O)CF
→ CCC(CN=N)NCN(O)CF: barrier 224 ± 4 kJ/mol, ΔE -41 ± 4 kJ/mol


CPNC1=C(O)C1
→ C=C(O)[C]NPC: barrier 76 ± 2 kJ/mol, ΔE -24 ± 2 kJ/mol
→ CPNC(C)=C=O: barrier 249 ± 2 kJ/mol, ΔE -155 ± 2 kJ/mol
→ CP.N=C1CC1=O: barrier 256 ± 9 kJ/mol, ΔE 83 ± 2 kJ/mol
→ C=P.NC1=C(O)C1: barrier 264 ± 2 kJ/mol, ΔE 140 ± 2 kJ/mol
→ CP/N=C1C=C\1O.[H][H]: barrier 329 ± 2 kJ/mol, ΔE 105 ± 2 kJ/mol


C/C=C(/OCC)SC(C)C
→ C=CC.CCOC(=S)CC: barrier 194 ± 3 kJ/mol, ΔE 39 ± 3 kJ/mol
→ C=C.CCC(=O)SC(C)C: barrier 204 ± 3 kJ/mol, ΔE -5 ± 3 kJ/mol
→ CCC(C)C(=O)SC(C)C: barrier 282 ± 9 kJ/mol, ΔE -117 ± 3 kJ/mol
→ C/C=C(/O)SC(C)C.C=C: barrier 292 ± 3 kJ/mol, ΔE 75 ± 3 kJ/mol
→ CCOC(=S)C(C)C(C)C: barrier 298 ± 9 kJ/mol, ΔE -62 ± 3 kJ/mol
→ CC#CSC(C)C.CCO: barrier 343 ± 3 kJ/mol, ΔE 125 ± 3 kJ/mol


FCC1COC2(C=C2)S1
→ FC[C@H]1COC2=C[C@@H]2S1: barrier 181 ± 3 kJ/mol, ΔE 40 ± 3 kJ/mol
→ FC1COC2(C=C2)SC1: barrier 247 ± 3 kJ/mol, ΔE 2 ± 3 kJ/mol
→ C=CC(=S)OC/C=C\F: barrier 251 ± 3 kJ/mol, ΔE -112 ± 3 kJ/mol
→ O=CC(CF)SC1=CC1: barrier 276 ± 3 kJ/mol, ΔE 19 ± 3 kJ/mol
→ C=C(CF)SC1(O)C=C1: barrier 344 ± 3 kJ/mol, ΔE 46 ± 3 kJ/mol


C#CSNC.CSSC(C)O
→ CNS[C]CCC(O)SSC: barrier 261 ± 3 kJ/mol, ΔE 0 ± 3 kJ/mol